Computed reactant, transition state and product (gas phase, electronic energies; machine-learned potential, ±0.5 kcal/mol)

C=COCC(=O)C=C(C)C → CC(C)=C=C1COC(C)O1

Reactant (Å):
C -3.128 -0.963 0.958
C -3.520 -0.037 0.087
O -2.841 1.063 -0.329
C -1.566 1.250 0.219
C -0.503 0.347 -0.399
O -0.762 -0.366 -1.345
C 0.819 0.450 0.246
C 1.965 -0.073 -0.226
C 2.083 -0.852 -1.500
C 3.240 0.089 0.543
H -3.808 -1.766 1.191
H -2.157 -0.976 1.428
H -4.487 -0.072 -0.392
H -1.288 2.285 0.014
H -1.576 1.118 1.306
H 0.853 1.008 1.176
H 1.890 -1.908 -1.306
H 1.360 -0.533 -2.245
H 3.095 -0.769 -1.895
H 3.090 0.612 1.485
H 3.969 0.638 -0.055
H 3.676 -0.890 0.748

Transition state (Å), 66 kcal/mol above it:
C -1.966 -0.228 1.335
C -2.807 0.157 0.271
O -2.667 1.355 -0.307
C -1.328 1.582 -0.844
C -0.767 0.190 -1.103
O -1.619 -0.636 -1.502
C 0.315 -0.188 -0.301
C 1.600 -0.441 -0.153
C 2.578 -0.307 -1.289
C 2.174 -0.898 1.159
H -2.256 -1.138 1.844
H -1.682 0.584 1.999
H -3.660 -0.414 -0.063
H -1.483 2.151 -1.755
H -0.725 2.143 -0.132
H -0.815 -0.370 0.794
H 3.069 -1.264 -1.476
H 2.088 0.016 -2.202
H 3.360 0.411 -1.032
H 1.408 -0.968 1.928
H 2.947 -0.207 1.496
H 2.642 -1.877 1.045

Product (Å), at +10 kcal/mol:
C -2.845 -0.247 1.783
C -2.717 -0.018 0.294
O -2.526 1.338 -0.028
C -1.127 1.563 0.055
C -0.544 0.200 -0.240
O -1.584 -0.707 -0.224
C 0.699 -0.120 -0.478
C 1.957 -0.397 -0.728
C 2.507 -0.418 -2.128
C 2.933 -0.730 0.367
H -2.981 -1.307 1.983
H -3.699 0.304 2.169
H -3.593 -0.369 -0.249
H -0.851 2.310 -0.683
H -0.840 1.912 1.050
H -1.944 0.088 2.295
H 2.898 -1.410 -2.364
H 1.747 -0.159 -2.859
H 3.338 0.285 -2.217
H 2.465 -0.678 1.347
H 3.779 -0.042 0.342
H 3.332 -1.736 0.222

Changing bonds at start, saddle and product (Å; atoms numbered as listed): C7-H16 1.08, 1.58, 3.84; C1-H16 4.45, 1.28, 1.09; C2-O6 3.12, 2.28, 1.42


C[C@H](N)[C@](C)(N)CCN → CC(N)CCN.CC=N

Reactant (Å):
C 1.695 0.824 1.231
C 0.176 0.727 1.173
N -0.327 0.782 2.543
C -0.311 -0.515 0.381
C -1.835 -0.533 0.335
N 0.108 -1.712 1.128
C 0.260 -0.542 -1.046
C 0.007 0.687 -1.906
N 0.654 0.503 -3.205
H 1.973 1.713 1.792
H 2.116 -0.037 1.753
H 2.146 0.882 0.241
H -0.205 1.612 0.659
H -1.325 0.943 2.547
H -0.183 -0.128 2.966
H -2.247 -0.699 1.329
H -2.233 0.403 -0.053
H -2.186 -1.339 -0.312
H -0.405 -2.518 0.796
H 1.086 -1.907 0.954
H -0.161 -1.417 -1.554
H 1.338 -0.704 -1.004
H 0.452 1.566 -1.440
H -1.071 0.873 -1.982
H 0.501 1.310 -3.795
H 0.245 -0.287 -3.686

Transition state (Å), 99 kcal/mol above it:
C 1.707 1.409 2.045
C 0.296 1.478 2.520
N -0.135 0.703 3.436
C -0.566 -0.587 -0.087
C -2.040 -0.770 -0.308
N -0.162 -1.811 0.890
C 0.265 -0.713 -1.333
C 0.174 0.523 -2.214
N 1.018 0.358 -3.399
H 2.210 2.361 2.215
H 2.240 0.621 2.571
H 1.719 1.216 0.972
H -0.339 2.224 2.040
H -1.115 0.902 3.628
H -0.180 -0.748 1.277
H -2.593 -0.785 0.633
H -2.438 0.059 -0.891
H -2.269 -1.705 -0.852
H -0.874 -2.512 1.048
H 0.756 -2.188 0.712
H -0.041 -1.599 -1.924
H 1.321 -0.852 -1.084
H 0.542 1.381 -1.650
H -0.875 0.723 -2.457
H 0.985 1.192 -3.971
H 0.662 -0.396 -3.972

Product (Å), at +14 kcal/mol:
C 2.816 0.983 0.462
C 1.829 1.243 1.548
N 1.398 0.309 2.299
C -1.313 -0.667 0.496
C -2.750 -0.856 0.039
N -0.993 -1.700 1.478
C -0.331 -0.622 -0.677
C -0.432 0.639 -1.518
N 0.675 0.700 -2.477
H 3.645 1.686 0.528
H 3.191 -0.034 0.536
H 2.345 1.117 -0.516
H 1.487 2.277 1.657
H 0.725 0.675 2.972
H -1.241 0.290 1.021
H -3.419 -0.867 0.897
H -3.064 -0.065 -0.641
H -2.854 -1.808 -0.487
H -1.058 -2.614 1.046
H -0.034 -1.583 1.786
H -0.490 -1.503 -1.309
H 0.684 -0.692 -0.283
H -0.349 1.510 -0.861
H -1.415 0.693 -1.997
H 0.563 1.495 -3.092
H 0.657 -0.121 -3.069

Changing bonds at start, saddle and product (Å; atoms numbered as listed): C2-C4 1.55, 3.44, 3.83; N3-H15 1.01, 2.60, 2.93; C4-H15 2.62, 1.43, 1.09


COCC(=O)[C@]1(O)C[C@H]1C → C=C(O)[C@]1(O)C[C@H]1C.C=O (loss of formaldehyde)

Reactant (Å):
C 1.509 0.275 2.071
O 1.199 1.415 1.287
C -0.176 1.752 1.366
C -1.047 0.724 0.653
O -2.028 0.251 1.185
C -0.587 0.305 -0.698
O 0.362 1.115 -1.319
C -1.588 -0.338 -1.608
C -0.563 -1.203 -0.944
C 0.570 -1.791 -1.734
H 0.985 -0.614 1.708
H 1.241 0.443 3.116
H 2.580 0.117 1.993
H -0.289 2.717 0.876
H -0.508 1.822 2.405
H 1.104 1.199 -0.706
H -1.438 -0.118 -2.655
H -2.606 -0.380 -1.253
H -0.928 -1.784 -0.107
H 0.250 -2.697 -2.247
H 0.925 -1.081 -2.479
H 1.409 -2.049 -1.086

Transition state (Å), 63 kcal/mol above it:
C 1.099 0.039 2.527
O 1.276 1.093 1.789
C -0.340 1.926 1.224
C -0.784 0.737 0.664
O -1.155 -0.181 1.505
C -0.443 0.360 -0.731
O 0.387 1.268 -1.393
C -1.491 -0.283 -1.591
C -0.343 -1.109 -1.083
C 0.726 -1.576 -2.032
H -0.205 -0.364 2.167
H 0.962 0.186 3.600
H 1.602 -0.870 2.195
H 0.061 2.711 0.605
H -0.697 2.188 2.208
H 1.239 1.247 -0.944
H -1.463 0.009 -2.631
H -2.470 -0.430 -1.160
H -0.582 -1.776 -0.266
H 0.404 -2.479 -2.550
H 0.941 -0.812 -2.778
H 1.650 -1.804 -1.502

Product (Å), at +14 kcal/mol:
C 2.210 0.195 1.557
O 2.494 0.935 0.644
C -0.970 1.890 1.365
C -1.159 0.707 0.778
O -1.901 -0.304 1.329
C -0.582 0.319 -0.532
O 0.219 1.288 -1.126
C -1.423 -0.489 -1.478
C -0.255 -1.142 -0.789
C 0.976 -1.498 -1.576
H -2.296 0.021 2.140
H 2.865 0.098 2.432
H 1.290 -0.406 1.544
H -0.393 2.650 0.867
H -1.413 2.112 2.327
H 1.066 1.282 -0.661
H -1.298 -0.232 -2.519
H -2.419 -0.757 -1.160
H -0.516 -1.813 0.017
H 0.842 -2.455 -2.080
H 1.183 -0.741 -2.329
H 1.854 -1.578 -0.934

Bond lengths, start to saddle to product (Å; atoms in order): C1-H11 1.09, 1.41, 4.55; O2-C3 1.42, 1.90, 3.66; O5-H11 3.18, 1.17, 0.96